Lowest calculated barriers found (gas phase, electronic energies; relative to separate molecules; products apart, ions in contact; closed-shell steps only; from a machine-learned potential)

**C=C(F)NCC**
- C=C.CC(=N)F: barrier 215 ± 2 kJ/mol   reaction energy 42 ± 2 kJ/mol
- C=C=NCC.F: barrier 233 ± 2 kJ/mol   reaction energy 85 ± 2 kJ/mol
- CC/N=C(/C)F: barrier 254 ± 2 kJ/mol   reaction energy -45 ± 2 kJ/mol
- C=C.C=C(N)F: barrier 340 ± 2 kJ/mol   reaction energy 90 ± 2 kJ/mol
- C=C=N.CCF: barrier 408 ± 2 kJ/mol   reaction energy 108 ± 2 kJ/mol
- CC1(F)CCN1: barrier 424 ± 2 kJ/mol   reaction energy 1 ± 2 kJ/mol


**CN1[SiH2]CN=C=C1S**
- CN1[SiH2]CN=CC1=S: barrier 69 ± 2 kJ/mol   reaction energy -204 ± 2 kJ/mol
- C[NH+]1[SiH2]CN=C=C1[S-]: barrier 141 ± 2 kJ/mol   reaction energy 73 ± 2 kJ/mol


**C=C=C1CSC(F)C1**
- C=C(F)C(=C)CC=S: barrier 273 ± 2 kJ/mol   reaction energy 14 ± 2 kJ/mol
- C#CC(=C)CC(F)S: barrier 293 ± 9 kJ/mol   reaction energy 80 ± 2 kJ/mol
- C=C1[C@H]2C[C@H](F)S[C@@H]12: barrier 307 ± 3 kJ/mol   reaction energy 30 ± 2 kJ/mol
- C=C1[C@@H]2[C@H](F)SC[C@H]12: barrier 316 ± 2 kJ/mol   reaction energy 33 ± 2 kJ/mol
- C=C=C(CF)CC=S: barrier 365 ± 2 kJ/mol   reaction energy 82 ± 2 kJ/mol


**COCNN.N#CCl**
- COCNNC#N.Cl: barrier 115 ± 2 kJ/mol   reaction energy -49 ± 2 kJ/mol
- COCNNC(=N)Cl: barrier 185 ± 2 kJ/mol   reaction energy -116 ± 2 kJ/mol
- C/N=C(/Cl)OCNN: barrier 327 ± 2 kJ/mol   reaction energy -90 ± 2 kJ/mol


**N=CN1NCB1O**
- O[B-]12CN[N+]1=CN2: barrier 97 ± 2 kJ/mol   reaction energy 93 ± 2 kJ/mol
- C=[NH+]/[B-](O)=N/C=N: barrier 151 ± 2 kJ/mol   reaction energy -91 ± 2 kJ/mol
- C=N.N=C/N=B/O: barrier 226 ± 9 kJ/mol   reaction energy 50 ± 2 kJ/mol
- CNN(B=O)C=N: barrier 280 ± 2 kJ/mol   reaction energy -5 ± 2 kJ/mol
- N=C[NH+]1NC=[B-]1O: barrier 378 ± 2 kJ/mol   reaction energy 228 ± 2 kJ/mol


**CC[C@H]1[C@H]2C(=O)[C@@H]12**
- CC/C=C/C=C=O: barrier 171 ± 1 kJ/mol   reaction energy -100 ± 1 kJ/mol
- CCC1=CC(=O)C1: barrier 284 ± 9 kJ/mol   reaction energy -104 ± 1 kJ/mol
- CC[C@@H]1C2=C(O)[C@@H]21: barrier 367 ± 1 kJ/mol   reaction energy 156 ± 1 kJ/mol


**C[C@@H]1O[C@H]1OBr**
- C/C=[O+]/C=O.[Br-]: barrier 118 ± 9 kJ/mol   reaction energy 47 ± 9 kJ/mol
- C=CC(O)OBr: barrier 261 ± 2 kJ/mol   reaction energy -44 ± 2 kJ/mol


**N/C(O)=C/NO**
- N=CC(N)=O.O: barrier 49 ± 2 kJ/mol   reaction energy -194 ± 2 kJ/mol
- N.O=C=CNO: barrier 182 ± 2 kJ/mol   reaction energy 99 ± 2 kJ/mol
- N=C(O)CNO: barrier 265 ± 2 kJ/mol   reaction energy -38 ± 2 kJ/mol


**CC1=C(S)PC1.C[SiH](O)SN**
- C[Si@@H](O)SN[C@@]1(C)CP[C@@H]1S: barrier 189 ± 3 kJ/mol   reaction energy -81 ± 3 kJ/mol


**CC(N)(O)N(C#N)C#CCl**
- CC(N)=O.N=C=NC#CCl: barrier 40 ± 3 kJ/mol   reaction energy -8 ± 3 kJ/mol
- CC(N)=O.N#CN=C=CCl: barrier 52 ± 3 kJ/mol   reaction energy -64 ± 3 kJ/mol
- CC(N)=O.N#CNC#CCl: barrier 69 ± 3 kJ/mol   reaction energy -4 ± 3 kJ/mol


**C=C(F)C(=C)Br.CCS/C=C\F**
- CCS[C@@H]1CC(F)=C(Br)C[C@@H]1F: barrier 96 ± 4 kJ/mol   reaction energy -197 ± 4 kJ/mol
- C/C(Br)=C(/F)CCCS/C=C\F: barrier 242 ± 9 kJ/mol   reaction energy -97 ± 4 kJ/mol


**CCON(O)C(F)COC**
- CCO.COCC(F)N=O: barrier 191 ± 3 kJ/mol   reaction energy 1 ± 3 kJ/mol